Isomers by computed energy, kcal/mol (gas phase, electronic energies; best shapes found; from a machine-learned potential)

FC(F)C1=CCCO1 < C=CCC(=O)C(F)F < O=C(C(F)F)C1CC1 < OC(=C(F)F)C1CC1 < OC(=C1CC1)C(F)F < O=C1[C@@H](F)[C@@H]1CCF
0.0, 1.2 ± 0.6, 3.0 ± 0.6, 21.3 ± 0.6, 24.3 ± 0.6, 33.7 ± 0.6

---

C/C(N)=C(/O)C=N < CC1(N)NC=C1O < C[C@@]1(N)N[C@@H]2O[C@@H]21 < C[C@@]1(N)N[C@H]2O[C@H]21 < CC1([NH3+])[N-]C=C1O
0.0, 22.1 ± 0.5, 30.7 ± 0.5, 31.5 ± 0.5, 73.4 ± 0.5

---

CPCOC(C)=O < CC1(O)CPCO1 < CC(=O)CPCO < C=PCC(C)(O)O < C/C(O)=C/PCO
0.0, 5.2 ± 0.5, 11.6 ± 0.5, 14.3 ± 0.5, 19.2 ± 0.5

---

CS/C(Cl)=C(/C)C(F)=S < CS/C(F)=C(/C)C(=S)Cl < CS/C(F)=C(\C)C(=S)Cl < CSC(F)=C=C(Cl)SC < CSC#CC(F)(Cl)SC
0.0, 3.5 ± 0.6, 4.2 ± 0.6, 24.1 ± 0.6, 28.1 ± 0.6

---

CC1CSC(=O)N1 < NC1CSC(=O)C1 < O=C1CC(CS)N1 < OC1=NC(CS)C1 < O[C@@]12C[C@@H](CS1)N2 < C=C(O)SCC=N
0.0, 9.7 ± 0.5, 23.5 ± 0.5, 38.3 ± 0.5, 40.8 ± 0.5, 42.1 ± 0.5

---

C=COCC(=O)O < O=CCOCC=O < O=C1COC1CO < O=CCO/C=C\O < O=C[C@@H]1O[C@H]1CO < OCC1=C(O)CO1
0.0, 19.6 ± 0.3, 22.3 ± 0.3, 24.2 ± 0.3, 26.1 ± 0.3, 41.1 ± 0.3